[4+2] cycloaddition: 12 computed examples (gas phase, electronic energies; relative to separate molecules; machine-learned potential)

barrier, reaction energy in kcal/mol
N#CC(O)ON.OC1=CCC=C1 | NO[C@@H](O)C1=N[C@@H]2C=C(O)[C@H]1C2 | 21.4 ± 0.8 | -8.4 ± 0.8
C#C/C=C(\F)Br.N#CN=S | C#C[C@@H]1SN=C=N[C@@]1(F)Br | 11.9 ± 2.1 | -23.3 ± 2.1
N/C=C(\Cl)CS.N=C/C=C/CO | N[C@@H]1[C@H](CO)C=CN[C@@]1(Cl)CS | 38.6 ± 0.8 | -37.0 ± 0.8
C/C=N\C#CBr.Cl/C=C\CBr | C[C@@H]1N=C=C(Br)[C@H](Cl)[C@@H]1CBr | 26.7 ± 0.8 | -23.4 ± 0.8
C=NC1=C(F)C1.CC(Br)SC=S | C[C@@H](Br)S[C@@H]1CN=C2C[C@]2(F)S1 | 14.6 ± 0.8 | -42.8 ± 0.8
FC(=S)/N=C\Cl.OC1OC=C1F | O[C@@H]1O[C@@H]2[C@H](Cl)N=C(F)S[C@]12F | 25.9 ± 2.2 | -52.1 ± 0.8
CC1=C=NNC1.Clc1ccco1 | C[C@@]12CNN=C1[C@H]1C=C[C@]2(Cl)O1 | 4.3 ± 2.2 | -63.3 ± 0.8
N#CC(O)ON.OC1=CCC=C1 | NO[C@@H](O)C1=N[C@@H]2C[C@H]1C=C2O | 23.6 ± 0.8 | -6.9 ± 0.8
C=NC1=C(F)C1.CC(Br)SC=S | C[C@@H](Br)S[C@@H]1CN=C2C[C@@]2(F)S1 | 20.9 ± 0.8 | -42.9 ± 0.8
C/C=C/C#CCl.CC(C)=NC=S | CC(C)=N[C@@H]1S[C@@H](C)C=C=C1Cl | 19.7 ± 0.8 | -17.2 ± 0.8
C/C=N\C#CBr.Cl/C=C\CBr | C[C@@H]1N=C=C(Br)[C@@H](Cl)[C@H]1CBr | 26.9 ± 0.8 | -26.7 ± 0.8
C/C=N\C#CBr.Cl/C=C\CBr | C[C@@H]1N=C=C(Br)[C@H](CBr)[C@@H]1Cl | 27.7 ± 0.8 | -26.7 ± 0.9